Isomers, calculated energies in eV (gas phase, electronic energies; best shapes found; ±0.019 eV)

isomer,energy
C=C1OC(=C)[C@@H](COC)[C@@H]1C,0.00
C#C[C@@H](C)[C@H](COC)C(C)=O,0.74
C#C[C@@H](C)[C@H](COC)C(=C)O,1.27